Calculated reactions and barriers (electronic energies, gas phase; relative to separate molecules; products apart, ions in contact; machine-learned potential)

reactant: Br/[CH:2]=N\C=[S:1].CO/[N:3]=[C:4](\C)F
product: CO[N:3]1[S:1]C=N[C@@H:2](Br)[C@:4]1(C)F
bonds: formed S1–N3, C2–C4
barrier: 26 ± 1 kcal/mol
reaction energy: -21 ± 1 kcal/mol

reactant: Br/C=N\[CH:2]=[S:1].CO/[N:3]=C(/F)[CH3:4]
product: CO[N:3](C(F)=[CH2:4])[CH:2](/N=C\Br)[SH:1]
bonds: broken C4–H5; formed S1–H5, C2–N3
barrier: 31 ± 1 kcal/mol
reaction energy: -2 ± 1 kcal/mol

reactant: Br/[CH:2]=N\C=[S:1].C/C(F)=N\O[CH3:3]
product: C/C(F)=N\O[CH2:3][CH:2](Br)/N=C\[SH:1]
bonds: broken C3–H4; formed S1–H4, C2–C3
barrier: 43 ± 1 kcal/mol
reaction energy: -22 ± 1 kcal/mol

reactant: Br/[CH:2]=N\C=[S:1].C/C(F)=N\O[CH3:3]
product: C/C(F)=N\O[CH2:3][S:1]/C=N\[CH2:2]Br
bonds: broken C3–H4; formed S1–C3, C2–H4
barrier: 46 ± 1 kcal/mol
reaction energy: -20 ± 1 kcal/mol

reactant: CO/[N:3]=C(/F)[CH3:4].S=C/[N:1]=[CH:2]\Br
product: CO[N:3](C(F)=[CH2:4])[N:1](C=S)[CH2:2]Br
bonds: broken C4–H5; formed N1–N3, C2–H5
barrier: 52 ± 1 kcal/mol
reaction energy: +7 ± 1 kcal/mol

* * *

reactant: C=CCO[C:1]([O-])([O:2]C)[OH:3]
product: C=CCO[C:1](=O)[O-:3].C[OH:2]
bonds: broken C1–O2, O3–H4; formed O2–H4
barrier: 11 ± 1 kcal/mol
reaction energy: -29 ± 1 kcal/mol

reactant: C=[CH:2]CO[C:1]([O-])(OC)[OH:3]
product: [CH2-][CH:2](CO[C:1](=O)OC)[OH:3]
bonds: broken C1–O3; formed C2–O3
barrier: 26 ± 1 kcal/mol
reaction energy: +23 ± 1 kcal/mol

* * *

reactant: CC(Cl)c1c[o:1][nH:2][n:3](O)[o:4]1
product: CC(Cl)C(C=[O:1])=[O:4].O[N:3]=[NH:2]
bonds: broken O1–N2, N3–O4
barrier: 5 ± 1 kcal/mol
reaction energy: -64 ± 1 kcal/mol

reactant: CC(Cl)c1c[o:1][nH:2]n(O)o1
product: CC(Cl)/C(=C/[O-:1])O[N+](O)=[NH:2]
bonds: broken O1–N2
barrier: 29 ± 2 kcal/mol
reaction energy: +21 ± 2 kcal/mol

reactant: CC(Cl)c1co[nH:1][n:2]([OH:3])o1
product: CC(Cl)/C(=C/O[NH2:1])O[N:2]=[O:3]
bonds: broken N1–N2, O3–H4; formed N1–H4
barrier: 40 ± 1 kcal/mol
reaction energy: -19 ± 1 kcal/mol

* * *

reactant: CN[C@H]1C[CH2:1]N=C2[CH2:2][C@H:3]21
product: CNC1C[CH:1]=NC(=[CH2:2])[CH2:3]1
bonds: broken C1–H4, C2–C3; formed C3–H4
barrier: 42 ± 2 kcal/mol
reaction energy: -35 ± 1 kcal/mol

reactant: CN[C@H]1CCN=[C:1]2[CH2:2][C@@H:3]12
product: CNC(CC[N+]#[C-:1])[CH:3]=[CH2:2]
bonds: broken C1–C2, C1–C3
barrier: 48 ± 2 kcal/mol
reaction energy: -12 ± 1 kcal/mol

reactant: C1C[C@H](N[CH3:1])[C@H:3]2C(=N1)[CH2:2]2
product: C1CC([NH+]=[CH2:1])[CH2:3]C(=[CH2:2])[N-]1
bonds: broken C1–H4, C2–C3; formed C3–H4
barrier: 53 ± 2 kcal/mol
reaction energy: +20 ± 2 kcal/mol

reactant: C[NH:1][C@@H:2]1[C@@H]2CC2=NC[CH2:3]1
product: C/[N:1]=[CH:2]/C1C/C1=N/C[CH3:3]
bonds: broken N1–H4, C2–C3; formed C3–H4
barrier: 97 ± 1 kcal/mol
reaction energy: -1 ± 1 kcal/mol